Loss of acetone, calculated (electronic energies, gas phase; products apart; closed-shell steps only; ±0.4 kcal/mol)

barrier, reaction energy in kcal/mol
C#CCOC(C)(C)S → C=C=CS.CC(C)=O: 43.3, -1.3
CC(C)(O)C(O)CO → CC(C)=O.OCCO: 97.9, 15.7
CC(C)(O)C(=N)S → CC(C)=O.N=CS: 90.7, 15.7
CC(=O)COC(C)C → CC(C)=O.CC(C)=O: 103.9, -3.0
CC(=O)COC(C)C → C=C(C)O.CC(C)=O: 60.5, 8.0